Calculated reactions, lowest barriers found (gas phase, no zero-point energy; products apart; closed-shell steps only)

**COC(C)/C(C)=C(/C)SC**
  C/C=C(/C)C(C)SC.C=O   reaction energy 11.3 ± 0.7 kcal/mol, activation energy 54.3 ± 0.7 kcal/mol  (loss of formaldehyde)
  C.CO/C(C)=C(\C)C(C)=S   reaction energy 13.1 ± 0.7 kcal/mol, activation energy 69.0 ± 0.7 kcal/mol  (loss of methane)
  CS[C@@H](C)[C@]1(C)CO[C@H]1C   reaction energy -0.3 ± 0.7 kcal/mol, activation energy 96.7 ± 0.7 kcal/mol
  C.CS/C(C)=C(/C)C(C)=O   reaction energy -3.8 ± 0.7 kcal/mol, activation energy 109.1 ± 0.7 kcal/mol  (loss of methane)


**C#CCC(=N)CC(=O)OC**
  C#CC/C(N)=C/C(=O)OC   reaction energy -8.5 ± 0.7 kcal/mol, activation energy 58.9 ± 0.7 kcal/mol  ([1,3] hydrogen shift)
  COC1(O)C=C=CC(=N)C1   reaction energy 30.9 ± 0.7 kcal/mol, activation energy 60.9 ± 0.7 kcal/mol
  C#C/C=C(/N)CC(=O)OC   reaction energy -4.4 ± 0.7 kcal/mol, activation energy 61.3 ± 0.7 kcal/mol  ([1,3] hydrogen shift)
  C#CCC(=N)C=C=O.CO   reaction energy 37.5 ± 0.7 kcal/mol, activation energy 76.2 ± 0.7 kcal/mol  (loss of methanol)
  COC1CC(=N)C=C=CO1   reaction energy 30.5 ± 0.7 kcal/mol, activation energy 76.9 ± 0.8 kcal/mol


**COC(=O)CC(=N)CN**
  C=C(O)OC.N#CCN   reaction energy 33.2 ± 0.6 kcal/mol, activation energy 46.9 ± 0.6 kcal/mol
  CO.N=C1CNC(=O)C1   reaction energy 7.9 ± 0.6 kcal/mol, activation energy 47.2 ± 0.6 kcal/mol  (loss of methanol)
  COC(=O)/C=C(\N)CN   reaction energy -8.6 ± 0.6 kcal/mol, activation energy 57.6 ± 0.7 kcal/mol  ([1,3] hydrogen shift)
  COC(=O)C/C(N)=C\N   reaction energy 2.2 ± 0.6 kcal/mol, activation energy 65.7 ± 0.6 kcal/mol  ([1,3] hydrogen shift)
  CO/C(O)=C\C(=N)CN   reaction energy 24.7 ± 0.6 kcal/mol, activation energy 68.5 ± 0.7 kcal/mol  ([1,3] hydrogen shift)
  COC1(O)CC(CN)=N1   reaction energy 29.5 ± 0.6 kcal/mol, activation energy 76.0 ± 0.6 kcal/mol
  COC(C)=O.N#CCN   reaction energy 7.2 ± 0.6 kcal/mol, activation energy 98.8 ± 0.7 kcal/mol


**CC(C)(C)CC=N**
  C=C(C)C.C=CN   reaction energy 24.9 ± 0.5 kcal/mol, activation energy 57.1 ± 0.5 kcal/mol
  CC(C)(C)/C=C/N   reaction energy 2.0 ± 0.5 kcal/mol, activation energy 67.8 ± 0.5 kcal/mol  ([1,3] hydrogen shift)
  CC(C)(C)C=C=N.[H][H]   reaction energy 40.7 ± 0.5 kcal/mol, activation energy 97.2 ± 0.5 kcal/mol  (loss of hydrogen)
  C#N.CC(C)(C)C   reaction energy 7.4 ± 0.5 kcal/mol, activation energy 102.3 ± 0.5 kcal/mol  (loss of hydrogen cyanide)


**C=C=C(O)C1(O)CC1**
  C=C=C(O)C(=O)CC   reaction energy -27.4 ± 0.3 kcal/mol, activation energy 65.1 ± 0.3 kcal/mol
  CC1=C(O)C2(CC2)O1   reaction energy 3.0 ± 0.3 kcal/mol, activation energy 75.1 ± 0.4 kcal/mol
  CC#CO.OC1=CC1   reaction energy 57.9 ± 0.3 kcal/mol, activation energy 77.4 ± 0.3 kcal/mol


**N=C(CBr)c1ccc(F)cc1**
  CBr.N#Cc1ccc(F)cc1   reaction energy 7.2 ± 0.8 kcal/mol, activation energy 99.8 ± 0.8 kcal/mol  (loss of bromomethane)
  Fc1ccccc1.N#CCBr   reaction energy 13.7 ± 0.8 kcal/mol, activation energy 103.9 ± 0.8 kcal/mol


**C#CCCC(N)=C=O**
  C=C1CCC(=N)C1=O   reaction energy -45.8 ± 0.6 kcal/mol, activation energy 56.3 ± 0.6 kcal/mol


**CC(=N)C(N)=O**
  CC(=[NH2+])C(=N)[O-]   reaction energy 27.2 ± 0.4 kcal/mol, activation energy 30.5 ± 0.4 kcal/mol  ([1,4] hydrogen shift)
  CC(=N)C(=N)O   reaction energy 10.4 ± 0.4 kcal/mol, activation energy 49.5 ± 0.4 kcal/mol  ([1,3] hydrogen shift)
  C=C([NH-])C(=[NH2+])O   reaction energy 48.9 ± 0.5 kcal/mol, activation energy 52.7 ± 0.4 kcal/mol  ([1,4] hydrogen shift)
  C.N#CC(N)=O   reaction energy 15.4 ± 0.4 kcal/mol, activation energy 102.8 ± 0.4 kcal/mol  (loss of methane)